Calculated reactions and barriers (gas phase, no zero-point energy; reactants and products apart; from a machine-learned potential, ±3 kJ/mol)

CC(C)C[PH:1]Cl.Cl[SiH2][CH:3]=[O:2]>>CC(C)C[PH:1]1(Cl)[O:2][CH:3]1[SiH2]Cl
formed P1-O2, P1-C3
activation energy 23 kJ/mol, ΔE -44 kJ/mol

CC(C)C[PH:1][Cl:2].O=C[SiH2:3]Cl>>CC(C)C[PH2:1].O=C[SiH:3](Cl)[Cl:2]
broken P1-Cl2, Si3-H4; formed P1-H4, Cl2-Si3
activation energy 208 kJ/mol, ΔE -78 kJ/mol

CC(C)C[PH:1]Cl.Cl[SiH2:4][CH:3]=[O:2]>>CC(C)C[PH:1](Cl)=[Si:4](Cl)[CH2:3][OH:2]
broken Si4-H5, Si4-H6; formed P1-Si4, O2-H6, C3-H5
activation energy 231 kJ/mol, ΔE -27 kJ/mol